Easiest reactions found, calculated (electronic energies, gas phase; reactants and products apart; closed-shell steps only; from a machine-learned potential)

product, barrier, reaction energy (kJ/mol)

**CN[C@H](C)[Si@@]1(C)C[C@H]1N**
CNC(C)[Si](C)(C)C=N	177 ± 9	-87 ± 3
CNC(C)[Si-](C)CC=[NH2+]	200 ± 9	+86 ± 3
CN/C(C)=[Si](/C)C(C)N	316 ± 9	+30 ± 3

**C/C=C(/Cl)C(=N)O**
C/C=C(/Cl)C(N)=O	137 ± 2	-54 ± 2
C=C/C(Cl)=C(\N)O	197 ± 2	+23 ± 2
CC#CC(=N)O.Cl	311 ± 2	+116 ± 2
C/C=C/Cl.N=C=O	321 ± 2	+16 ± 2
CCC1(Cl)N=C1O	327 ± 9	+109 ± 2

**C/C=C(\C)[C@H](CCC)[C@H](C)N**
C/C=C(CCC)\C(C)=C\C.N	308 ± 3	+54 ± 3
C.C/C=C(\C)C(C=N)CCC	362 ± 9	+61 ± 3

**C=CC(CC)C(O)(O)CF**
C=CC(CC)C(=O)CF.O	183 ± 3	+45 ± 3
C/C=C\CC.O=C(O)CF	194 ± 3	+14 ± 3
C/C=C/CC.O=C(O)CF	203 ± 3	+10 ± 3
C/C=C\CC.OC(O)=CF	303 ± 3	+124 ± 3
C=C/C(CC)=C(\O)CF.O	303 ± 3	+70 ± 3
C=CCCC.O=C(O)CF	351 ± 3	+19 ± 3

**CC(C)=NC(C)C(C)C**
C/C=N/C(C)C.C=CC	251 ± 3	+107 ± 3
C=CC(C)C.CC(C)=N	281 ± 3	+85 ± 3
C/C=N\C(C)C.C=CC	290 ± 3	+123 ± 3
C=C(C)/N=C/C.CCC	317 ± 9	+96 ± 3

**C#C/C=C/O[Si](C)(C)C**
C#CCC=O.C=[Si](C)C	299 ± 3	+310 ± 3
C#CC#C.C[Si](C)(C)O	338 ± 3	+121 ± 3

**NSC1=C(Br)C1**
C=C(Br)[C]SN	78 ± 2	+6 ± 2
N=[S+][C-]1CC1Br	221 ± 2	+25 ± 2
NC1=C(Br)CS1	286 ± 9	-178 ± 2

**CC1(C=N)C=CCC=C1**
C=N.Cc1ccccc1	227 ± 3	-31 ± 3
C[C@]1(C=N)[C@H]2C=CC[C@H]21	274 ± 3	+42 ± 3
C[C@]12C=CC[C@H](C1)N=C2	376 ± 3	-41 ± 3

**O=C1SCCC(=S)C1(F)CO**
C=O.OC1=C(F)C(=S)CCS1	168 ± 3	+100 ± 3
F.O=C1SCCC(=S)/C1=C/O	252 ± 3	-52 ± 3
F.O=C1SCCC(=S)/C1=C\O	256 ± 3	-54 ± 3

**C/N=C(\Br)COC**
CN/C(Br)=C/OC	291 ± 2	+46 ± 2

**CC1OC1[N+](=N)[B-]1(C(N)=O)NO1**
C=CO/C=[N+](\N)[B-]1(C(N)=O)NO1	170 ± 4	-76 ± 4

**C=C=C1BNC1.Fn1occso1**
C=C1[S+]2C=CO[BH-]3NCC312.O=NF	40 ± 4	-184 ± 4
C#C[C@]1([C@H]2CSON(F)O2)BNC1	173 ± 4	-106 ± 4